Lowest calculated barriers found (electronic energies, gas phase; reactants and products apart; closed-shell steps only)

product, barrier, reaction energy (kcal/mol)

C[C@]1(N)CC[C@H]1F
CC1(N)C=CC1.F	64 ± 1	20 ± 1  (loss of hydrogen fluoride)
CC1=CCC1F.N	73 ± 1	20 ± 1  (loss of ammonia)
C=C1CCC1F.N	75 ± 1	21 ± 1  (loss of ammonia)


CC(=O)[SiH](CCN)C(C)(C)F
C=C(C)[SiH](CCN)C(C)=O.F	50 ± 1	12 ± 1  (loss of hydrogen fluoride)
CC(C)(F)[Si@H]1CCN[C@@]1(C)O	51 ± 1	-6 ± 1
C/C(O)=[Si](\CCN)C(C)(C)F	61 ± 1	29 ± 1  ([1,3] hydrogen shift)
C=C(O)[SiH](CCN)C(C)(C)F	68 ± 1	5 ± 1  ([1,3] hydrogen shift)
CC(=O)[Si](CCN)=C(C)C.F	72 ± 1	28 ± 1  (loss of hydrogen fluoride)


C/C=C(/CP)C(C)C
CCC1(C(C)C)CP1	54 ± 1	-4 ± 1
C[C@H]1[C@H](CP)C1(C)C	79 ± 1	5 ± 1
C.C=C/C(=C\C)CP	86 ± 1	17 ± 1  (loss of methane)


C/C(=C\O[SiH3])NCO
C=O.CC(=N)CO[SiH3]	35 ± 1	13 ± 1  (loss of formaldehyde)
C/C(N)=C\O[SiH3].C=O	44 ± 1	18 ± 1  (loss of formaldehyde)
C=N/C(C)=C/O[SiH3].O	60 ± 1	13 ± 1  (loss of water)
C/C(CO[SiH3])=N\CO	61 ± 1	-1 ± 1  ([1,3] hydrogen shift)
C=C(C=O)NCO.[SiH4]	71 ± 1	36 ± 1


CCS[C@](F)(CC)[C@@H](C)NC
C=CC(F)(CC)SCC.CN	69 ± 1	18 ± 1  (loss of methylamine)
CCS[C@H](NC)[C@](C)(F)CC	84 ± 1	-5 ± 1


C1=C(C2OP2)C1.PC1=CCO1
P=C1OC[C@H]1C1([C@@H]2OP2)CC1	14 ± 1	-62 ± 1  (addition)
P=C1OC[C@H]1[C@H]1C[C@@H]1[C@H]1OP1	17 ± 1	-62 ± 1  (addition)


C[C@H]1C(=O)[C@H]1F.N=C=CNN
C[C@@H]1[C@H](F)[C@]1(O)C(=N)/C=N/N	3 ± 1	-60 ± 1  (addition)


S=C1CC=NO1
Sc1ccno1	53 ± 1	-6 ± 1
C=C=N.O=C=S	56 ± 1	-21 ± 1


O=CC1(Cl)CCCCO1
Cl.O=C=C1CCCCO1	51 ± 1	34 ± 1  (loss of hydrogen chloride)
O=CCCC/C(Cl)=C\O	62 ± 1	12 ± 1
O=CC(=O)CCCCCl	68 ± 1	2 ± 1
C=O.ClC1=[O+][CH-]CCC1	75 ± 1	78 ± 1  (loss of formaldehyde)
C=CCCC(O)(Cl)C=O	77 ± 1	8 ± 1
O=C/C(Cl)=C/CCCO	84 ± 1	12 ± 1
O=C=C(Cl)CCCCO	86 ± 1	22 ± 1
OC(Cl)C1=CCCCO1	88 ± 1	3 ± 1
O[C@H]1[C@@H]2CC[C@@]1(Cl)OC2	88 ± 1	-2 ± 1


CC(C=S)(/C=C/N)CS
C=S.CC1=CSC(N)C1	31 ± 1	7 ± 1
C=S.CC(/C=C/N)=C\S	35 ± 1	21 ± 1
C[C@]1(CS)[C@@H](S)[C@@H]1C=N	35 ± 1	3 ± 1
C[C@]1(/C=C/N)CS[C@H]1S	35 ± 1	-3 ± 1
C[C@]1(CS)[C@H](S)[C@H]1C=N	37 ± 1	2 ± 1
C/C(C=S)=C/CN.C=S	44 ± 1	27 ± 1
CC(C=S)(CS)CC=N	66 ± 1	-1 ± 1  ([1,3] hydrogen shift)


CC(C)=CC1NO1
CC(C)=CNC=O	40 ± 2	-63 ± 1
C=C(C)/C=C/NO	72 ± 1	-8 ± 1


OP1CCCN1.SC=C1COC1
OP1CCCN1C1(CS)COC1	49 ± 1	-23 ± 1  (addition)